Isomers, calculated energies in kcal/mol (electronic energies, gas phase; best shapes found; from a machine-learned potential, ±0.8 kcal/mol)

| isomer | energy |
|---|---|
| C=C1N[C@H](Cl)C[C@H]1CC | 0.0 |
| C=C=NC(Cl)CCCC | 27.0 |
| CCC[C@H]1[C]N[C@H](Cl)C1 | 36.1 |
| C#CNC(Cl)CCCC | 40.8 |

| isomer | energy |
|---|---|
| C/C(CF)=C(\CCF)C(=O)O | 0.0 |
| C[C@]1(CF)OC(=O)[C@@H]1CCF | 5.4 |
| O=C1C[C@](O)(CF)[C@@H]1CCF | 20.9 |
| CC(O)(CF)C(=C=O)CCF | 23.2 |
| CC1(CF)OC(O)=C1CCF | 33.8 |